Calculated reactions (electronic energies, gas phase; reactants and products apart; from a machine-learned potential)

reactant: C[C@:1]1(C=[S:2])OC[C@H]2[NH:3][C@:4]21N
product: C/[C:1](=C/[SH:2])OCC1[N:3]=[C:4]1N
bonds: broken C1–C4, N3–H5; formed S2–H5
reaction energy: 15.8 ± 0.7 kcal/mol
barrier: 38.2 ± 0.7 kcal/mol

reactant: C[C@@]1(C=S)OC[C@@H]2[NH:1][C@@:2]21[NH2:3]
product: C[C@@]1(C=S)OC[C@H]([NH2:1])[C:2]1=[NH:3]
bonds: broken N1–C2, N3–H4; formed N1–H4
reaction energy: -13.0 ± 0.7 kcal/mol
barrier: 47.5 ± 2.1 kcal/mol

reactant: C[C@@]1(C=S)OC[C@@H:1]2[NH:2][C@:3]12N
product: CC1(C=S)OC[CH2:1][N:2]=[C:3]1N
bonds: broken C1–C3, N2–H4; formed C1–H4
reaction energy: -18.5 ± 0.7 kcal/mol
barrier: 68.9 ± 0.7 kcal/mol

---

reactant: CC(=O)C[CH:2]([CH2:1]S(C)(=O)=O)[Cl:3]
product: CC(=O)C/[CH:2]=[CH:1]\S(C)(=O)=O.[ClH:3]
bonds: broken C1–H4, C2–Cl3; formed Cl3–H4
reaction energy: 19.6 ± 0.8 kcal/mol
barrier: 50.5 ± 0.8 kcal/mol

reactant: CC(=O)C[CH:2]([CH2:1]S(C)(=O)=O)[Cl:3]
product: CC(=O)C/[CH:2]=[CH:1]/S(C)(=O)=O.[ClH:3]
bonds: broken C1–H4, C2–Cl3; formed Cl3–H4
reaction energy: 21.2 ± 0.8 kcal/mol
barrier: 59.0 ± 0.8 kcal/mol

reactant: CC(=O)CC(Cl)[CH2:1]S(C)(=O)=[O:2]
product: CC(=O)CC(Cl)[CH:1]=S(C)(=O)[OH:2]
bonds: broken C1–H3; formed O2–H3
reaction energy: 43.7 ± 0.8 kcal/mol
barrier: 62.6 ± 0.8 kcal/mol

reactant: CC(=O)CC(Cl)CS(=O)([CH3:1])=[O:2]
product: CC(=O)CC(Cl)CS(=O)(=[CH2:1])[OH:2]
bonds: broken C1–H3; formed O2–H3
reaction energy: 47.6 ± 0.8 kcal/mol
barrier: 63.8 ± 0.8 kcal/mol

reactant: CC([CH2:1]C(Cl)CS(C)(=O)=O)=[O:2]
product: C/C(=[CH:1]\C(Cl)CS(C)(=O)=O)[OH:2]
bonds: broken C1–H3; formed O2–H3
reaction energy: 10.8 ± 0.8 kcal/mol
barrier: 70.2 ± 0.8 kcal/mol

reactant: CC(=O)C[CH:2](Cl)[CH2:1]S(C)(=O)=[O:3]
product: CC(=O)C[CH:2](Cl)[O:3]S(C)(=O)=[CH2:1]
bonds: broken C1–C2; formed C2–O3
reaction energy: 53.6 ± 0.8 kcal/mol
barrier: 111.9 ± 0.8 kcal/mol

---

reactant: C=C1[C@@H](P)[O:1][C@@:2]1(F)[OH:3]
product: C=C(C(P)[OH:1])[C:2](F)=[O:3]
bonds: broken O1–C2, O3–H4; formed O1–H4
reaction energy: -20.5 ± 0.6 kcal/mol
barrier: 40.4 ± 0.6 kcal/mol

reactant: C=[C:1]1[C@H:2](P)[O:3][C@@:4]1(O)F
product: C=[C:1]=[CH:2]P.O[C:4](F)=[O:3]
bonds: broken C1–C4, C2–O3
reaction energy: 0.9 ± 0.6 kcal/mol
barrier: 45.3 ± 0.6 kcal/mol

reactant: C=C1[C@@](O)(F)[O:3][C@@H:1]1[PH2:2]
product: C=C(C(O)(F)[OH:3])[CH:1]=[PH:2]
bonds: broken C1–O3, P2–H4; formed O3–H4
reaction energy: -14.4 ± 0.6 kcal/mol
barrier: 51.2 ± 0.6 kcal/mol

---

reactant: CC(Cl)C[C:1](C)=[O:2].c1c[nH:4]c[cH:3]1
product: C[C@@H](Cl)C[C@:1](C)([OH:2])[C@H:3]1C=C[N:4]=C1
bonds: broken N4–H5; formed C1–C3, O2–H5
reaction energy: 7.9 ± 0.8 kcal/mol
barrier: 43.4 ± 0.8 kcal/mol

reactant: CC(=O)C[CH:1](C)Cl.c1c[cH:3][nH][cH:2]1
product: CC(=O)C[C@:1](C)(Cl)[C@H:2]1C=C[CH2:3]N1
bonds: broken C1–H4; formed C1–C2, H4–C3
reaction energy: 0.5 ± 0.8 kcal/mol
barrier: 67.2 ± 0.8 kcal/mol